Calculated start, saddle point and product (gas phase, no zero-point energy; ±0.4 kcal/mol)

C[S-].ClC1CS1 → CSCC([S-])Cl

12
reactant, positions in Å
C -0.9 -1.1 0.8
S -1.3 -0.5 2.5
C 0.1 -0.2 1.5
Cl 1.7 -0.9 1.9
H -1.4 -0.6 0.0
H -0.6 -2.1 0.7
H 0.2 0.8 1.1
C 0.5 0.8 -1.8
S -0.8 1.8 -1.1
H 1.4 1.4 -1.9
H 0.2 0.4 -2.8
H 0.8 -0.0 -1.2

12
transition state, 6.1 kcal/mol above the reactant
C -1.2 0.0 0.8
S -1.4 -0.1 2.8
C -0.2 0.6 1.7
Cl 1.4 -0.1 1.6
H -2.0 0.6 0.4
H -1.1 -1.0 0.4
H -0.1 1.7 1.6
C 1.0 -0.4 -2.0
S -0.4 0.7 -1.7
H 1.9 0.1 -2.0
H 0.9 -1.0 -2.9
H 1.1 -1.2 -1.2

12
product, -27.3 kcal/mol relative to the reactant
C -1.0 0.0 0.3
S -1.1 0.4 3.0
C -0.3 0.7 1.5
Cl 1.5 0.2 1.4
H -2.0 0.3 0.4
H -0.9 -1.0 0.4
H -0.2 1.8 1.3
C 0.9 -0.6 -1.7
S -0.5 0.5 -1.4
H 1.7 -0.4 -1.2
H 1.1 -0.5 -2.8
H 0.5 -1.6 -1.6

Bond lengths, start to saddle to product (Å; atoms in order): C1-S2 1.83, 2.07, 2.73; C1-S9 3.44, 2.70, 1.82